Calculated barriers (electronic energies, gas phase; relative to separate molecules; closed-shell steps only)

Reactant: CN/C(N)=C(\Cl)C(C)CO
Product: C[NH2+]/C([NH-])=C(\Cl)C(C)CO
Barrier: 223 ± 3 kJ/mol

Reactant: CN/C(N)=C(\Cl)C(C)CO
Product: C/C=C(/Cl)C(N)NC.C=O
Barrier: 248 ± 3 kJ/mol

Reactant: CN/C(N)=C(\Cl)C(C)CO
Product: C[N-]/C([NH3+])=C(\Cl)C(C)CO
Barrier: 250 ± 3 kJ/mol

Reactant: CN/C(N)=C(\Cl)C(C)CO
Product: CNC(=[NH2+])/C=C(\C)CO.[Cl-]
Barrier: 266 ± 3 kJ/mol

Reactant: CN/C(N)=C(\Cl)C(C)CO
Product: C.CNC(=N)/C(Cl)=C/CO
Barrier: 304 ± 3 kJ/mol

Reactant: CN/C(N)=C(\Cl)C(C)CO
Product: C/C=C(/Cl)C(=N)NC.CO
Barrier: 310 ± 3 kJ/mol

Reactant: CN/C(N)=C(\Cl)C(C)CO
Product: C=C(C)/C(Cl)=C(\N)NC.O
Barrier: 321 ± 3 kJ/mol

Reactant: CN/C(N)=C(\Cl)C(C)CO
Product: C=O.CC/C(Cl)=C(\N)NC
Barrier: 383 ± 3 kJ/mol

---

Reactant: C=C1SC(=O)[C@@H](C)[C@@H]1S
Product: CC1=[S+]C(=O)[C@@H](C)[C@@H]1[S-]
Barrier: 188 ± 3 kJ/mol

Reactant: C=C1SC(=O)[C@@H](C)[C@@H]1S
Product: C[C@@H]1C(=O)S[C@@]2(C)S[C@@H]12
Barrier: 197 ± 3 kJ/mol

Reactant: C=C1SC(=O)[C@@H](C)[C@@H]1S
Product: C=C(C=S)S/C(O)=C\C
Barrier: 251 ± 3 kJ/mol

Reactant: C=C1SC(=O)[C@@H](C)[C@@H]1S
Product: C=C1S[C@]2(O)S[C@H]1[C@@H]2C
Barrier: 264 ± 3 kJ/mol

Reactant: C=C1SC(=O)[C@@H](C)[C@@H]1S
Product: C=C1SC(O)=C(C)C1S
Barrier: 334 ± 3 kJ/mol

Reactant: C=C1SC(=O)[C@@H](C)[C@@H]1S
Product: C[C@@]12C(=O)S[C@]1(C)[C@H]2S
Barrier: 337 ± 9 kJ/mol

Reactant: C=C1SC(=O)[C@@H](C)[C@@H]1S
Product: C=C(C=S)SC(=O)CC
Barrier: 339 ± 3 kJ/mol

Reactant: C=C1SC(=O)[C@@H](C)[C@@H]1S
Product: C=C=C(S)C(C)C(=O)S
Barrier: 387 ± 3 kJ/mol

---

Reactant: C=C(N=C=S)N(C)C
Product: CN(C)C1=NC(=S)C1
Barrier: 131 ± 2 kJ/mol

Reactant: C=C(N=C=S)N(C)C
Product: C=C1N=C(S)CN1C
Barrier: 305 ± 2 kJ/mol

---

Reactant: O=C=C(N=O)[C@@]12C[C@@H]1[C@H]2F
Product: O=NC1=C(C/C=C/F)C1=O
Barrier: 149 ± 3 kJ/mol

Reactant: O=C=C(N=O)[C@@]12C[C@@H]1[C@H]2F
Product: C=C(/C=C\F)C(=C=O)N=O
Barrier: 197 ± 3 kJ/mol

---

Reactant: C=C(C)CC(C)(C)CCC
Product: CCC[C@@]1(C)CC[C@@H](C)C1
Barrier: 445 ± 2 kJ/mol

---

Reactant: C=C=C(C)N(C)C(NC)ON
Product: C=C=C(C)N(C)/C=N/C.[NH3+][O-]
Barrier: 135 ± 3 kJ/mol

Reactant: C=C=C(C)N(C)C(NC)ON
Product: C=C[C@@]1(C)NO[C@@H](NC)N1C
Barrier: 245 ± 3 kJ/mol

Reactant: C=C=C(C)N(C)C(NC)ON
Product: CC1=CCN(C)C(ON)N1C
Barrier: 321 ± 3 kJ/mol

---

Reactant: C/C(CBr)=C(/C)SN
Product: Br.C=C(C)C(=C)SN
Barrier: 131 ± 2 kJ/mol

Reactant: C/C(CBr)=C(/C)SN
Product: C=C(C)C(C)(Br)SN
Barrier: 146 ± 2 kJ/mol

Reactant: C/C(CBr)=C(/C)SN
Product: C=C(CBr)C(C)=S.N
Barrier: 222 ± 2 kJ/mol

Reactant: C/C(CBr)=C(/C)SN
Product: CC(=S=N)C(C)CBr
Barrier: 325 ± 2 kJ/mol

---

Reactant: NC#CCNS.S=NC#CCCl
Product: NC1=C(CNS)[S+]1N=C=[C-]CCl
Barrier: -16 ± 9 kJ/mol

Reactant: NC#CCNS.S=NC#CCCl
Product: SNCC#CNSN=C=CCCl
Barrier: 83 ± 4 kJ/mol

---

Reactant: C[C@@H]1OCO[C@@H]1N
Product: CC(C=N)OCO
Barrier: 205 ± 2 kJ/mol

Reactant: C[C@@H]1OCO[C@@H]1N
Product: C=CC(N)OCO
Barrier: 304 ± 2 kJ/mol

Reactant: C[C@@H]1OCO[C@@H]1N
Product: C/C=C(/N)OCO
Barrier: 370 ± 2 kJ/mol

---

Reactant: C=CC1(OC#N)NCSN1
Product: C=CC(N=C)(NS)OC#N
Barrier: 253 ± 3 kJ/mol

---

Reactant: CCSC(C)SC=S
Product: C=CSCC.S=CS
Barrier: 207 ± 2 kJ/mol

Reactant: CCSC(C)SC=S
Product: C[C@H]1S[C@@H](C)[C@@H](S)S1
Barrier: 271 ± 3 kJ/mol

Reactant: CCSC(C)SC=S
Product: C=S.CCSC(C)=S
Barrier: 338 ± 9 kJ/mol

---

Reactant: C=C(F)CN.CSCOOCl
Product: CSCOOC(F)(CN)CCl
Barrier: 116 ± 3 kJ/mol